Lowest calculated barriers found (electronic energies, gas phase; products apart; machine-learned potential, ±3 kJ/mol)

reaction, reaction energy, barrier (kJ/mol)
C=C(C)[C@](C)(O)[C@@H](N)O -> C=C(C)C(C)(O)C=O.N | 53 | 160
C=C(C)[C@](C)(O)[C@@H](N)O -> C=C(C)C(C)(O)C=N.O | 57 | 247
C=C(C)[C@](C)(O)[C@@H](N)O -> C.C=C(C)C(=O)C(N)O | 35 | 378